Computed reactions, easiest found (gas phase, electronic energies; relative to the pair in contact; products in contact; ±0.6 kcal/mol)

reaction, reaction energy, barrier (kcal/mol)
N#CCN=C=S.[C-]#N >> N#CC/N=C(/[S-])C#N  -22  4
N#CCN=C=S.[C-]#N >> C#N.N#C/C=N/[C-]=S  -1  5
N#CCN=C=S.[C-]#N >> N#CC1=NC([S-])=NC1  -20  15
N#CCCN=C=S.[C-]#N >> N#CCC/N=C(/[S-])C#N  -19  7
N#CCCN=C=S.[C-]#N >> N#C/N=[C-]\CCN=C=S  32  46
S=C=NCCl.[C-]#N >> N#C/C([S-])=N\CCl  -23  4
S=C=NCCl.[C-]#N >> C#N.S=[C-]/N=C/Cl  11  12
S=C=NCCl.[C-]#N >> N#CCN=C=S.[Cl-]  -32  13
S=C=NCCl.[C-]#N >> N#CN([C-]=S)CCl  19  36
S=C=NCc1ccncc1.[CH2-]C#N >> N#CCCc1ccncc1.N#C[S-]  -54  15
FC(F)CN=C=S.[CH2-]C#N >> CC#N.FC(F)/C=N\[C-]=S  -6  9
FC(F)CN=C=S.[CH2-]C#N >> CC#N.F[C-](F)CN=C=S  12  20
FC(F)CN=C=S.[CH2-]C#N >> N#CCCC(F)F.N#C[S-]  -52  20
FC(F)CN=C=S.[CH2-]C#N >> N#CCN([C-]=S)CC(F)F  12  29
COCN=C=S.[CH2-]C#N >> CC#N.CO/C=N\[C-]=S  2  12
COCN=C=S.[CH2-]C#N >> COCN([C-]=S)CC#N  5  20